[4+2] cycloaddition, calculated barrier (electronic energies, gas phase; relative to separate molecules)

(barrier; kJ/mol)
C1=CCC=C1.C=CCCOC → COCC[C@H]1C[C@H]2C=C[C@@H]1C2: 79 ± 2
COCc1ccccc1.c1ccoc1 → COCC1=CC=C[C@H]2[C@@H]1[C@H]1C=C[C@@H]2O1: 174 ± 2
C=CCOC.Oc1ccccc1 → COC[C@H]1C[C@H]2C=C[C@@H]1C(O)=C2: 148 ± 2
C#[N+][O-].COCc1ccc(F)cc1 → COC[C@@]12C=C[C@@](F)(C=C1)[N+]([O-])=C2: 169 ± 4
C=CC=C.COCc1ccncc1 → COCC1=CC=N[C@H]2CC=CC[C@@H]12: 153 ± 4
CC#CCOC.c1ccncc1 → COCC1=C(C)[C@H]2C=C[C@@H]1N=C2: 141 ± 4
N=NC1=NS1.O=NC1=C(F)SN1 → FC12SNC1=NONN2C1=NS1: 137 ± 4
COCc1ccccc1.c1ccoc1 → COC[C@@]12C=C[C@@H](C=C1)[C@H]1OC=C[C@H]12: 171 ± 3
C=P.COCc1ccncc1 → COCC1=C[C@H]2CP[C@@H]1C=N2: 58 ± 3
COCc1cccs1.c1ccncc1 → COCC1=C[C@H]2[C@@H]3C=C[C@@H](N=C3)[C@H]2S1: 166 ± 4
C=CC=C.COCc1ccc(F)cc1 → COCC1=C[C@H]2CC=CC[C@@]2(F)C=C1: 158 ± 4
C=CC=C.COCc1cccs1 → C=C[C@H]1C[C@H]2C=C[C@]1(COC)S2: 135 ± 4
C=CN(C)C.COCc1ccncc1 → COCC1=C[C@H]2C[C@@H](N(C)C)[C@@H]1C=N2: 127 ± 4
C#CCOC.C=CC(=C)C → COCC1=CCC(C)=CC1: 103 ± 2
C/C(Br)=C\F.CC(C)=CC=O → CC1(C)C=CO[C@](C)(Br)[C@H]1F: 118 ± 3